Computed reactions and their energies (gas phase, electronic energies; relative to separate molecules; products apart, ions in contact; closed-shell steps only)

# O=C=C=C1CC1C=O
1. O=C1C#CCC=CO1; ΔE -7.1 ± 0.3 kcal/mol
2. O=C=C=C1C/C1=C/O; ΔE 12.2 ± 0.3 kcal/mol


# CC[C@H]1O[C@@H](OC)[C@H]1F
1. CC/C=C\F.COC=O; ΔE -7.2 ± 0.6 kcal/mol
2. CCC=O.CO/C=C\F; ΔE 15.5 ± 0.6 kcal/mol
3. C/C=C/[C@H](F)[C@@H](O)OC; ΔE -10.2 ± 0.6 kcal/mol
4. CC[C@@H](OC)[C@H](F)C=O; ΔE -9.4 ± 0.6 kcal/mol
5. CO[C@@H]1OC[C@H](C)[C@@H]1F; ΔE -14.6 ± 0.6 kcal/mol


# OC#CN1CS1
1. OC=C=NC=S; ΔE -35.4 ± 0.4 kcal/mol
2. C=S.N#CC=O; ΔE -41.8 ± 0.4 kcal/mol


# C/N=N/C(=O)C(C)(N)C(=O)Br
1. Br.C/N=N/C(=O)C(C)=N.[C-]#[O+]; ΔE 22.7 ± 0.8 kcal/mol
2. CC(=N)C(=O)Br.CNN=C=O; ΔE 12.7 ± 0.8 kcal/mol
3. C=C(C(=O)Br)C(=O)/N=N/C.N; ΔE 18.0 ± 0.8 kcal/mol


# C#C[C@H](N=O)[C@@](C)(N)SC
1. C#C/C=N\O.CSC(C)=N; ΔE -3.6 ± 0.7 kcal/mol
2. CSC(C)(N)C=C=CN=O; ΔE -6.2 ± 0.7 kcal/mol


# CC1=C(C)ONC(=O)C1
1. C=C(C)C(C)=O.N=C=O; ΔE -25.6 ± 0.6 kcal/mol
2. CC(=O)C1(C)CC(=O)N1; ΔE -34.1 ± 0.6 kcal/mol
3. CC1=C(C)ONC(O)=C1; ΔE 20.2 ± 0.6 kcal/mol


# C=CC(Cl)(CC)CC
1. C=C/C(=C\C)CC.Cl; ΔE 15.8 ± 0.6 kcal/mol
2. C=C=C(CC)CC.Cl; ΔE 28.3 ± 0.6 kcal/mol
3. C/C=C(\Cl)CC.C=C; ΔE 23.7 ± 0.6 kcal/mol
4. C/C=C(/Cl)CC.C=C; ΔE 25.1 ± 0.6 kcal/mol
5. C=CC(C)(CC)CCl; ΔE 1.3 ± 0.6 kcal/mol
6. CC[C@]1(Cl)CC[C@H]1C; ΔE 0.0 ± 0.6 kcal/mol


# C[C@H]1CN[Si@H]1C(=O)Cl
1. C[C@H]1CN[Si@H]1Cl.[C-]#[O+]; ΔE -26.4 ± 0.6 kcal/mol


# C=N/C(C)=C/C.N/N=C(\O)CCl
1. CC1=NCN(N)[C@](O)(CCl)[C@@H]1C; ΔE -28.6 ± 0.8 kcal/mol
2. CC1=NC[C@](O)(CCl)N(N)[C@H]1C; ΔE -27.8 ± 0.8 kcal/mol


# C=C(CSN)C(O)=S
1. C=C(CSN)C(=O)S; ΔE -1.1 ± 0.6 kcal/mol
2. C=C1CSNC1=S.O; ΔE 3.8 ± 0.6 kcal/mol
3. CC1(CSN)SC1=O; ΔE 5.7 ± 0.6 kcal/mol


# C=C(C)C(S)=C=C=S
1. C=C(C)C(=S)C=C=S; ΔE -9.6 ± 0.6 kcal/mol
2. CC1=C(S)C#CSC1; ΔE 30.7 ± 0.6 kcal/mol


# O=C(OF)[C@H]1O[C@H]2C[C@H]21
1. O=C1O[C@@H]2CC=[O+][C@H]12.[F-]; ΔE -1.3 ± 2.1 kcal/mol